Calculated reactions, lowest barriers found (gas phase, electronic energies; relative to separate molecules; ±3 kJ/mol)

Reactions of C[Si](C)(C)CC=N.NO
1. C[Si](C)(C)CC(N)ON; barrier 130 kJ/mol, ΔE -75 kJ/mol